Isomers by computed energy, kcal/mol (gas phase, no zero-point energy; best shapes found; machine-learned potential)

isomer,energy
C[C@H]1C[C@](C)(Cl)CCN1,0.0
C/C=N/CCC(C)(C)Cl,15.0 ± 0.6
C/C=N\CCC(C)(C)Cl,18.4 ± 0.6
C=NC(C)CC(C)(C)Cl,18.8 ± 0.6

isomer,energy
CSC1=C(Cl)SC(C=O)OC1,0.0
CSC1(C(=S)Cl)COC=CO1,10.0 ± 0.8
C/[S+]=C(/CO/C=C\[O-])C(=S)Cl,42.5 ± 2.1

isomer,energy
Cc1[nH+]cc(N)o1,0.0
CC1=NCC(=[NH2+])O1,5.0 ± 0.5
CC1=[NH+]CC(=N)O1,8.1 ± 0.5
C/C(O)=[NH+]/CC#N,17.5 ± 0.5
C=C1NCC(=[NH2+])O1,19.2 ± 0.5
C/C(O)=N/CC#[NH+],38.1 ± 0.5
C=C(O)NCC#[NH+],53.0 ± 0.5

isomer,energy
COC1=C(S)CSN=C1F,0.0
COC1C(=S)CSN=C1F,5.4 ± 0.7
COC1=C(F)NSCC1=S,8.0 ± 0.7
COC1=C(F)NSC=C1S,13.4 ± 0.7
COC1=C(S)[CH-][S+]=NC1F,17.2 ± 0.7
CC1([O-])C(=[SH+])CSN=C1F,41.6 ± 0.7

isomer,energy
C[C@H]1COSC[C@@H]1ON,0.0
C[C@H]1COS[C@]1(C)ON,1.5 ± 0.6
C=C(ON)C(C)COS,21.2 ± 0.6

isomer,energy
N=C1C=NSC1F,0.0
F/C=C1\C=NSN1,12.0 ± 2.1
F/C=C1/NC1N=S,64.1 ± 2.1
FC=C=[NH+]/C=N\[S-],69.0 ± 2.1

isomer,energy
NC1N=C(Cl)C(=S)S1,0.0
NSc1scnc1Cl,0.6 ± 0.6
[NH2+]=c1[nH]c(Cl)c([S-])s1,9.8 ± 0.6
N=CSC(=S)C(=N)Cl,20.2 ± 0.6
N/C=N/C(Cl)=C1SS1,20.2 ± 0.6
NC=[N+]=C(Cl)C(=S)[S-],22.4 ± 0.6
N=C/N=C(/Cl)C(=S)S,22.5 ± 0.6

isomer,energy
COC(C)C1=C(O)CNC1,0.0
CNC/C(=C\OC)C(C)=O,0.6 ± 0.7
CNCC(=C=O)C(C)OC,11.0 ± 0.7
COC(C)C1=C(O)N(C)C1,21.6 ± 0.7
C=[NH+]C/C(=C/[O-])C(C)OC,43.0 ± 0.7

isomer,energy
O=CN/C(=C\Cl)CO,0.0
OC1N/C(=C\Cl)CO1,8.5 ± 0.6
O/C=N/C(=C\Cl)CO,15.0 ± 0.6
OCC1=N[C@H](O)[C@@H]1Cl,26.8 ± 0.6

isomer,energy
CC1=C(O)C(O)PC1,0.0
CC1CP(CO)C1=O,5.9 ± 0.6
CC1(C=O)CP1CO,9.4 ± 0.6
CC(=C=O)CPCO,21.1 ± 0.6